Hydrogen shift, calculated (gas phase, electronic energies; closed-shell steps only; from a machine-learned potential)

(barrier, reaction energy; kJ/mol)
CC1=C2OP[C@@H]1[C@@H]2O | C[C@@H]1C2=[O+][P-][C@@H]1[C@@H]2O | 90 ± 9 | -93 ± 9
OC1=COCP1 | OC1=C[OH+]C[P-]1 | 237 ± 2 | +216 ± 2
CCSC1=CNCN1 | CCSC1=C[N-]C[NH2+]1 | 243 ± 2 | +107 ± 2
C=CC1=NC(=O)C(CN)ON1 | C=CC1=NC([O-])=C(CN)O[NH2+]1 | 288 ± 3 | +271 ± 3
C=C1CPCCS1 | C=C1[CH-]PCC[SH+]1 | 322 ± 2 | +283 ± 2
C=C(Cl)C1=C(C)OC(C)CN1 | C=C(Cl)C1=C(C)O[C-](C)C[NH2+]1 | 324 ± 3 | +285 ± 3